Calculated barriers (gas phase, no zero-point energy; relative to separate molecules; closed-shell steps only)

C=C1O[C@H](C)CP[C@H]1Cl

| product | barrier (kcal/mol) | kind |
|---|---|---|
| C=C1C=PCC(C)O1.Cl | 40.2 ± 0.7 | loss of hydrogen chloride |
| C=CCPC(Cl)C(C)=O | 45.2 ± 0.6 |  |
| C/C=C/PC(Cl)C(C)=O | 51.0 ± 0.6 |  |
| C/C=C\PC(Cl)C(C)=O | 54.8 ± 0.6 |  |

CSSCCCP

| product | barrier (kcal/mol) | kind |
|---|---|---|
| CS.PCCC=S | 71.7 ± 0.5 | loss of methanethiol |
| C=S.PCCCS | 71.8 ± 0.5 |  |
| C=CCSSC.P | 73.9 ± 0.5 |  |
| C=P.CCSSC | 89.2 ± 2.1 |  |
| CSCSCCP | 95.9 ± 0.5 |  |

C=C(Cl)CC(C)[SiH2]C

| product | barrier (kcal/mol) | kind |
|---|---|---|
| C=C(C)Cl.C=C[SiH2]C | 55.0 ± 0.6 |  |
| C/C=[SiH]\C.C=C(C)Cl | 65.2 ± 0.6 |  |
| C/C=[SiH]/C.C=C(C)Cl | 65.4 ± 0.6 |  |
| C=C1C[C@H](C)[Si@H]1C.Cl | 67.6 ± 0.6 | loss of hydrogen chloride |
| C=C=CC(C)[SiH2]C.Cl | 69.5 ± 0.6 | loss of hydrogen chloride |
| C[C@H]1C[C@@](C)(Cl)[Si@@H]1C | 70.8 ± 0.6 |  |
| C#CCC(C)[SiH2]C.Cl | 71.7 ± 0.6 | loss of hydrogen chloride |
| C[C@H]1C[C@@](C)(Cl)C[SiH2]1 | 95.8 ± 0.6 |  |

C[C@H](S)[C@@]1(N)COCSC1

| product | barrier (kcal/mol) | kind |
|---|---|---|
| C[C@H](S)[C@@](C)(N)COC=S | 77.3 ± 2.1 |  |
| C[C@H](S)[C@@]1(CO)CSCN1 | 84.3 ± 0.7 |  |
| CC=S.NC1COCSC1 | 84.5 ± 0.7 |  |
| C.NC1(C=S)COCSC1 | 94.8 ± 2.1 | loss of methane |
| CCS.N=C1COCSC1 | 111.5 ± 0.7 |  |

C=C(Cl)SC#CC

| product | barrier (kcal/mol) | kind |
|---|---|---|
| CC1=[C-][S+]=C(Cl)C1 | 46.2 ± 0.5 | ring closure (ring of 5) |
| C=C=[C-]/[S+]=C(\C)Cl | 52.7 ± 0.5 | [1,6] hydrogen shift |
| C#CCl.CC=C=S | 63.6 ± 0.5 |  |
| C#CSC#CC.Cl | 67.2 ± 0.5 | loss of hydrogen chloride |
| C=C=C=S.C=CCl | 75.1 ± 0.5 |  |

CC(=O)OC1C[O+]1C(C)(C)C

| product | barrier (kcal/mol) | kind |
|---|---|---|
| CC1=[O+]CC(OC(C)(C)C)O1 | 20.3 ± 0.5 | [1,5] shift of a group |
| CC(=O)/[O+]=C\COCC(C)C | 39.7 ± 0.4 |  |
| CC(=O)O.CC(C)(C)[O+]1C=C1 | 71.9 ± 0.4 | loss of acetic acid |
| C=C(O)OC1C[O+]1C(C)(C)C | 84.9 ± 0.5 | [1,3] hydrogen shift |

C[C@]1(CS)OC[C@@H](O)O1

| product | barrier (kcal/mol) | kind |
|---|---|---|
| CC(O)(CS)OCC=O | 48.4 ± 0.6 |  |
| C=S.C[C@@H]1OC[C@@H](O)O1 | 75.9 ± 0.7 |  |
| COC(C)(CS)OC=O | 90.1 ± 0.6 |  |

C=CC(C)(N)C=C

| product | barrier (kcal/mol) | kind |
|---|---|---|
| C#C.C/C=C(\C)N | 67.8 ± 0.5 | loss of acetylene |
| C=[C-]C(C)([NH3+])C=C | 69.4 ± 0.5 | [1,3] hydrogen shift |
| C=CC(=C)C=C.N | 73.2 ± 0.5 | loss of ammonia |
| C=C[C@]1(C)N[C@@H]1C | 75.5 ± 0.5 |  |
| C=C.C=CC(C)=N | 98.8 ± 0.5 | loss of ethylene |
| C[C@H]1C=C[C@]1(C)N | 101.0 ± 0.5 |  |
| CC1(N)C=CCC1 | 103.5 ± 0.6 |  |

O=C(Cl)N1OCC1O

| product | barrier (kcal/mol) | kind |
|---|---|---|
| O=CCO/N=C(\O)Cl | 30.1 ± 0.6 |  |
| O=CCONC(=O)Cl | 40.7 ± 0.6 |  |
| C=O.O=C(Cl)/N=C/O | 41.7 ± 2.1 | retro-[2+2] cycloaddition |
| O/C=C/O/N=C(\O)Cl | 50.0 ± 0.6 |  |
| Cl.O=C1OC2CON12 | 51.0 ± 0.6 | loss of hydrogen chloride |

CC1(C)CN=NN1

| product | barrier (kcal/mol) | kind |
|---|---|---|
| C=[N+]=[N-].CC(C)=N | 43.1 ± 0.5 | retro-[3+2] cycloaddition |
| C=C(C)C.N#[N+][NH-] | 47.2 ± 0.5 | retro-[3+2] cycloaddition |
| CC1(C)CN=[NH+][N-]1 | 63.4 ± 0.5 | [1,2] hydrogen shift |
| C=C(C)CNN=N | 78.2 ± 0.5 |  |

B/C=C1/CC1C.C=CC1=CCN1

| product | barrier (kcal/mol) | kind |
|---|---|---|
| [BH2-]=C[C@]1([C@@H]2C[NH+]=C2C=C)C[C@@H]1C | 8.9 ± 0.8 | addition |

C#CCC(=N)C(N)CC

| product | barrier (kcal/mol) | kind |
|---|---|---|
| C#C/C=C(/N)C(N)CC | 60.8 ± 0.6 | [1,3] hydrogen shift |